Isomers by computed energy, eV (gas phase, electronic energies; best shapes found; ±0.02 eV)

COC(=O)/C=N/Cl < COC1(Cl)C=NO1 < COC1=CN(Cl)O1
0.00, 1.82, 3.26